Computed reactions and their energies (gas phase, electronic energies; relative to separate molecules; closed-shell steps only; ±3 kJ/mol)

Reactions of C1=NOPC1.OC(O)C1=NC1

| product | reaction energy (kJ/mol) | kind |
|---|---|---|
| OC(O)[C-]1C[NH+]1P1CC=NO1 | -12 | addition |
| OC(O)/C1=N/PC/C=N\OC1 | -152 |  |